Calculated barriers (gas phase, no zero-point energy; relative to separate molecules; ±0.7 kcal/mol)

CC(C(=O)O)=C(N)N
* C/C(C(=N)[NH3+])=C(\[O-])O, Ea = 52.6 kcal/mol
* CC(C(=N)N)C(=O)O, Ea = 53.1 kcal/mol

* * *

C#CC1CCS1.O[C@@H]1C[C@@H]1Cl
* C=C(O[C@@H]1C[C@@H]1Cl)[C@H]1CCS1, Ea = 50.2 kcal/mol
* Cl[C@H]1C[C@H]1O/C=C/[C@H]1CCS1, Ea = 55.3 kcal/mol